Easiest reactions found, calculated (gas phase, electronic energies; products apart)

reaction, barrier, reaction energy (kcal/mol)
CN1C=C(SC([SiH3])=S)CC1>>CN1CCC(=S)C1C([SiH3])=S,44.8 ± 0.7,6.9 ± 0.7
CN1C=C(SC([SiH3])=S)CC1>>CN1CCC(=S)C1.[SiH2]=C=S,63.8 ± 2.1,51.6 ± 0.7